Loss of hydrogen: 10 computed examples (electronic energies, gas phase; products apart; closed-shell steps only; machine-learned potential)

reaction energy, barrier in kcal/mol
- COC(O)(CO)C[SiH2]F → CO[C@@]1(O)CO[Si@@H](F)C1.[H][H]: -11.4 ± 0.6, 39.8 ± 0.6
- C/C=C(\N)CC(N)[SiH3] → C/C=C1/CC(N)[SiH2]N1.[H][H]: -0.9 ± 0.6, 52.6 ± 0.6
- C[C@@H]1CNC[C@H]1Cl → CC1=CNCC1Cl.[H][H]: +28.9 ± 0.5, 104.3 ± 2.1
- C/C=C(\O)BSC → C=CC(=O)BSC.[H][H]: +36.0 ± 0.5, 69.0 ± 0.5
- C=C(CN)/C(OC)=C(/C)CC → COC1=C(CN)CC(C)=C1C.[H][H]: +13.2 ± 0.8, 101.9 ± 2.1
- C/C(N)=C/CCF → CC(=N)/C=C\CF.[H][H]: +34.5 ± 0.5, 68.7 ± 0.5
- NC(N)=C=CO → N=C(N)C#CO.[H][H]: +34.8 ± 0.4, 70.3 ± 0.4
- C/C=C(\O)BSC → C/C=C1\OB1SC.[H][H]: +29.1 ± 0.5, 63.9 ± 0.5
- ONCF → O/N=C\F.[H][H]: +26.1 ± 0.3, 100.4 ± 0.3
- N[C@H](O)[C@@](F)([SiH3])C[C@@H](N)S → N[C@@H]1C[C@@](F)([C@H](N)O)[SiH2]S1.[H][H]: -5.9 ± 0.7, 40.1 ± 0.7